[1,3] shift of a group: 14 computed examples (gas phase, electronic energies; closed-shell steps only)

(reaction energy, barrier; eV)
C=NC1(CC)COCS1>>CCC1=NCSCOC1  0.09 ± 0.03  2.34 ± 0.03
C[C@H](Br)[C@@H]1SC1=C=O>>CC(Br)/C=C1/SC1=O  -0.31 ± 0.02  1.10 ± 0.09
C[Si](C)(C)CS(=O)(=O)Cl>>C=S(=O)(Cl)O[Si](C)(C)C  0.85 ± 0.03  1.63 ± 0.03
O=C=C1CNC1>>C=C1CNC1=O  -1.28 ± 0.02  2.15 ± 0.09
S/N=C/C1(Br)CC1>>SN1C=C(Br)CC1  -0.58 ± 0.02  2.04 ± 0.09
O=C(Cl)C1CCC1(Cl)Cl>>ClC1=CC(Cl)(Cl)CCO1  0.11 ± 0.03  2.91 ± 0.09
CC(=S)[C@]1(Br)C[C@H]1N>>CC1=C(Br)CC(N)S1  -1.09 ± 0.03  0.72 ± 0.02
C/C(Br)=C/OC(C)F>>C[C@H](F)[C@@](C)(Br)C=O  -0.44 ± 0.02  3.52 ± 0.09
C#C[C@]1(Cl)SC[C@H]1C>>CC1CSC=C=C1Cl  0.08 ± 0.02  2.36 ± 0.02
S=C1OC12CCCS2>>O=C1SC12CCCS2  -0.64 ± 0.02  0.12 ± 0.03
C=C(C(C)O)C(N)(N)O>>C/C=C(\CO)C(N)(N)O  0.14 ± 0.03  3.10 ± 0.03
FCC(C=S)CF>>FC/C=C\SCF  0.12 ± 0.02  3.42 ± 0.09
NS[C@]12S[C@H]1C=C2Cl>>NSC1=C(Cl)[C@@H]2S[C@H]12  -0.11 ± 0.02  0.79 ± 0.03
COC(=O)ON=C=S>>COC(=O)OSC#N  -1.15 ± 0.02  1.45 ± 0.09